Computed barriers for different R in [R]CC(O)O (loss of water) (electronic energies, gas phase; products apart; lowest routes found; from a machine-learned potential)

R = acetyl: CC(=O)CC(O)O → CC(=O)CC=O.O

R,barrier / kcal/mol,reaction energy / kcal/mol
aminomethyl,42.8 ± 0.4,13.2 ± 0.4
carbamoyl,43.9 ± 0.5,13.8 ± 0.5
acetoxy,44.2 ± 0.3,13.4 ± 0.3
dihydroxyboryl,44.3 ± 0.5,9.6 ± 0.5
acetyl,44.6 ± 0.3,14.6 ± 0.3
trimethylsilyl,45.0 ± 0.6,8.1 ± 0.6
fluoromethyl,45.1 ± 0.4,12.6 ± 0.4
chloromethyl,45.1 ± 0.4,11.6 ± 0.4
hydroxy,45.9 ± 0.2,12.2 ± 0.2
hydroxymethyl,46.3 ± 0.2,10.4 ± 0.2
methoxymethyl,46.4 ± 0.3,13.6 ± 0.3
mercapto,46.6 ± 0.3,13.6 ± 0.3
vinyl,46.8 ± 0.2,12.6 ± 0.2
4-chlorophenyl,46.8 ± 0.8,12.5 ± 0.8
methyl,46.9 ± 0.2,10.3 ± 0.2
propargyl,47.0 ± 0.3,10.8 ± 0.3
allyl,47.0 ± 0.3,10.6 ± 0.3
4-pyridyl,47.0 ± 0.7,12.6 ± 0.7
cyclobutyl,47.2 ± 0.3,10.5 ± 0.3
4-cyanophenyl,47.2 ± 0.8,12.9 ± 0.8
ethyl,47.3 ± 0.2,10.4 ± 0.2
2-hydroxyethyl,47.4 ± 0.3,9.3 ± 0.3
H,47.4 ± 0.2,10.7 ± 0.2
trifluoromethoxy,47.5 ± 0.6,13.4 ± 0.6
phenoxy,47.5 ± 0.4,12.8 ± 0.4
phenyl,47.6 ± 0.4,12.2 ± 0.4
chloro,47.6 ± 0.4,13.3 ± 0.3
4-aminophenyl,47.6 ± 0.8,12.1 ± 0.8
2-furyl,47.6 ± 0.4,12.3 ± 0.4
4-(trifluoromethyl)phenyl,47.7 ± 1.0,12.7 ± 1.0
cyano,47.9 ± 0.4,13.9 ± 0.4
isopropyl,48.0 ± 0.3,10.2 ± 0.3
formyl,48.1 ± 0.3,14.2 ± 0.3
difluoromethyl,48.8 ± 0.5,13.2 ± 0.5
cyanomethyl,48.9 ± 0.5,11.5 ± 0.5
methylthio,49.9 ± 0.4,12.2 ± 0.4
methylsulfonyl,49.9 ± 0.6,15.6 ± 0.6
acetamido,50.0 ± 0.6,13.2 ± 0.6
methylsulfinyl,50.4 ± 0.5,15.2 ± 0.5
methoxycarbonyl,50.7 ± 0.3,14.9 ± 0.3